Computed reactions, easiest found (gas phase, electronic energies; reactants and products apart; ±3 kJ/mol)

Start: FC1=NCC=C1.O=C=C/C=C\Cl
- O=C=C[C@H]1[C@@H](Cl)[C@@H]2C=C(F)N1C2: Ea = 115 kJ/mol   ΔE = -5 kJ/mol
- O=C(C/C=C\Cl)C1C=CN=C1F: Ea = 137 kJ/mol   ΔE = -78 kJ/mol
- O=C=CC[C@H](Cl)[C@@H]1C=CN=C1F: Ea = 158 kJ/mol   ΔE = -71 kJ/mol
- O/C(=C\C=C/Cl)C1(F)C=CC=N1: Ea = 177 kJ/mol   ΔE = -51 kJ/mol
- O=C=C=C[C@H](Cl)[C@@H]1CCN=C1F: Ea = 197 kJ/mol   ΔE = -8 kJ/mol

Start: CC1=[O+][BH2-]C(O)C1(C)C
- C[C@H]1OB[C@@H](O)C1(C)C: Ea = 123 kJ/mol   ΔE = -108 kJ/mol
- CC(C)=C(C)OBCO: Ea = 175 kJ/mol   ΔE = -37 kJ/mol
- CC(=O)C(C)(C)C1BO1.[H][H]: Ea = 241 kJ/mol   ΔE = 113 kJ/mol
- CC1(C)[C@H]2[BH2-][OH+][C@]1(C)O2: Ea = 242 kJ/mol   ΔE = 111 kJ/mol
- C=C1[OH+][BH2-]C(O)C1(C)C: Ea = 325 kJ/mol   ΔE = 96 kJ/mol

Start: CC1[SiH2]C2=CCCC=C2S1
- CC1[SiH2]C2=C(CCC=C2)S1: Ea = 181 kJ/mol   ΔE = -17 kJ/mol
- CC1[SiH2]C2=C(C=CCC2)S1: Ea = 189 kJ/mol   ΔE = -11 kJ/mol
- C[C@H]1[SiH2]C2=C(S1)[C@@H]1C[C@@H]1C2: Ea = 256 kJ/mol   ΔE = 39 kJ/mol
- C[C@H]1[SiH2]C2=C(S1)[C@H]1C[C@H]1C2: Ea = 263 kJ/mol   ΔE = 37 kJ/mol
- C[C@H]1[SiH2]C2=C(C[C@@H]3C[C@H]23)S1: Ea = 276 kJ/mol   ΔE = 39 kJ/mol

Start: C1=CCCPC=1.N[C@]1(O)O[C@H]1S
- N[C@]1(O)O[C@H]1S[C@H]1C=CCCP1: Ea = 47 kJ/mol   ΔE = -228 kJ/mol

Start: CC1=C[C@H]2CC[C@@H](O1)S2
- CC(=O)/C=C\CCC=S: Ea = 137 kJ/mol   ΔE = 74 kJ/mol
- CC1=CC([S-])CCC=[O+]1: Ea = 259 kJ/mol   ΔE = 258 kJ/mol
- C=C=C[C@H]1CC[C@@H](O)S1: Ea = 357 kJ/mol   ΔE = 110 kJ/mol

Start: O=C(O)CC(Br)CO
- OC1(O)CC(Br)CO1: Ea = 181 kJ/mol   ΔE = 34 kJ/mol
- O.O=C1CC(Br)CO1: Ea = 212 kJ/mol   ΔE = 38 kJ/mol
- Br.O=C(O)C/C=C/O: Ea = 248 kJ/mol   ΔE = 82 kJ/mol
- O=C(O)CC(O)CBr: Ea = 253 kJ/mol   ΔE = -10 kJ/mol
- C=C(Br)CC(=O)O.O: Ea = 307 kJ/mol   ΔE = 67 kJ/mol
- OCC(Br)C=C(O)O: Ea = 316 kJ/mol   ΔE = 108 kJ/mol
- CC(Br)CO.O=C=O: Ea = 346 kJ/mol   ΔE = -24 kJ/mol
- C=O.O=C(O)CCBr: Ea = 422 kJ/mol   ΔE = 92 kJ/mol